Loss of acetaldehyde, calculated barrier (gas phase, no zero-point energy; closed-shell steps only; ±0.7 kcal/mol)

barrier in kcal/mol
C=CC(O)(Cl)C(C)=O>>C=CC(=O)Cl.CC=O  97.5
CS/C(C)=N\C(=S)C(C)O>>CC=O.CSC(C)N=C=S  52.5
CC(=O)C(C)CN(C)S>>C/C=C\N(C)S.CC=O  76.0
C=CO/C(=C\N)CCBr>>CC=O.NC=C=CCBr  58.6
CC(=O)C(C)(C)N(C)C>>C=C(C)N(C)C.CC=O  89.4
CCON(C)/C(=C\O)CO>>CC=O.CN=C(CO)CO  25.3
C/C=C/N(PC)C(C)O>>CC/C=N/PC.CC=O  39.0
C/C=C/N(PC)C(C)O>>CC/C=N\PC.CC=O  47.6
C/C=C/C(=N)CC(C)O>>C=C(N)/C=C/C.CC=O  33.0
C/C=C/N(PC)C(C)O>>C/C=C/NPC.CC=O  47.2
C[C@H](N)[C@H](C)O>>CC=O.CCN  99.8
CCO[C@]1(C)C(=O)NC[C@H]1C>>CC1=C(O)NCC1C.CC=O  67.7